Lowest calculated barriers found (electronic energies, gas phase; reactants and products apart; machine-learned potential)

C/C(Cl)=C1\CSCC(=N)S1
* C=C(N)S/C(C=S)=C(/C)Cl, activation energy 210 ± 3 kJ/mol; ΔE 85 ± 3 kJ/mol
* C=C(SC(=N)C=S)C(C)Cl, activation energy 228 ± 3 kJ/mol; ΔE 77 ± 3 kJ/mol
* CC1(Cl)C(=N)CSCC1=S, activation energy 230 ± 3 kJ/mol; ΔE -5 ± 3 kJ/mol  ([1,3] shift of a group)
* C=C(Cl)C(=C)SC(=N)CS, activation energy 241 ± 3 kJ/mol; ΔE 69 ± 3 kJ/mol
* C/C(Cl)=C(/S)CSCC#N, activation energy 259 ± 3 kJ/mol; ΔE 6 ± 3 kJ/mol

OP1CC=NC1C#CF
* O/P=C/C=N\C=C=CF, activation energy 184 ± 3 kJ/mol; ΔE 21 ± 3 kJ/mol
* OP1CC1/N=C\C#CF, activation energy 195 ± 3 kJ/mol; ΔE 76 ± 3 kJ/mol  ([1,3] shift of a group)
* C=CNC(C#CF)P=O, activation energy 203 ± 3 kJ/mol; ΔE 88 ± 3 kJ/mol
* OP1CC1/N=C/C#CF, activation energy 230 ± 9 kJ/mol; ΔE 78 ± 3 kJ/mol  ([1,3] shift of a group)
* C/C=N\C(C#CF)P=O, activation energy 299 ± 3 kJ/mol; ΔE 86 ± 3 kJ/mol

CC/C=C(/CC)C(F)=S
* C/C=C\C(CC)=C(\F)S, activation energy 139 ± 3 kJ/mol; ΔE 35 ± 3 kJ/mol  ([1,5] hydrogen shift)
* CCC1=C(F)SC1CC, activation energy 155 ± 3 kJ/mol; ΔE 27 ± 3 kJ/mol  (ring closure (ring of 4))
* CCC1=C(F)SC(C)C1, activation energy 244 ± 3 kJ/mol; ΔE -38 ± 3 kJ/mol
* C/C=C/C(=C=S)CC.F, activation energy 249 ± 3 kJ/mol; ΔE 71 ± 3 kJ/mol  (loss of hydrogen fluoride)
* C/C=C/[C@]1(CC)S[C@H]1F, activation energy 252 ± 9 kJ/mol; ΔE 22 ± 3 kJ/mol
* CCC1=CCCC1(F)S, activation energy 267 ± 3 kJ/mol; ΔE -50 ± 3 kJ/mol
* CC/C(=C(\F)S)C1CC1, activation energy 270 ± 3 kJ/mol; ΔE 73 ± 3 kJ/mol

C#CC(N)C=O.OC/C(O)=C/S
* C=C([C@H](S)C(=O)CO)[C@H](N)C=O, activation energy 135 ± 4 kJ/mol; ΔE -208 ± 4 kJ/mol  (addition)

CCOC(N)(CC)OC
* CCC(=N)OC.CCO, activation energy 192 ± 3 kJ/mol; ΔE 33 ± 3 kJ/mol  (loss of ethanol)
* CCOC(=N)CC.CO, activation energy 198 ± 3 kJ/mol; ΔE 37 ± 3 kJ/mol  (loss of methanol)
* C=C.CC.COC(N)=O, activation energy 389 ± 3 kJ/mol; ΔE 26 ± 3 kJ/mol

CC#C/C(=C/CC)N=O
* CC#CC1=NOC(C)C1, activation energy 218 ± 3 kJ/mol; ΔE -112 ± 3 kJ/mol
* C=C=C1/C(=C/CC)N1O, activation energy 260 ± 3 kJ/mol; ΔE 136 ± 3 kJ/mol
* C=C=C=C(CCC)N=O, activation energy 305 ± 3 kJ/mol; ΔE 45 ± 9 kJ/mol  ([1,5] hydrogen shift)
* CC=C=C(N=O)C1CC1, activation energy 339 ± 3 kJ/mol; ΔE 39 ± 3 kJ/mol

C/C(Br)=C\N.C1=C2POCC12
* C[C@](Br)(C=N)[C@@]12C[C@@H]1COP2, activation energy 24 ± 3 kJ/mol; ΔE -270 ± 3 kJ/mol  (addition)
* C=C(Br)[C@H](N)[C@]12C[C@H]1COP2, activation energy 75 ± 3 kJ/mol; ΔE -245 ± 3 kJ/mol  (addition)

C=CCC(C)=S.CC/[S+]=C1\[BH2-]O1
* BO[C@H](SCC)[C@@H](C=C)C(C)=S, activation energy 143 ± 4 kJ/mol; ΔE -171 ± 4 kJ/mol

CCC(C)(C(=O)[SiH3])C(O)(O)F
* CCC(C)(C(=O)O)C(=O)[SiH3].F, activation energy 137 ± 3 kJ/mol; ΔE 2 ± 3 kJ/mol  (loss of hydrogen fluoride)
* CC/C(C)=C(\O)[SiH3].O=C(O)F, activation energy 168 ± 3 kJ/mol; ΔE 47 ± 3 kJ/mol
* CCC(C)(C(=O)F)C(=O)[SiH3].O, activation energy 198 ± 3 kJ/mol; ΔE 30 ± 3 kJ/mol  (loss of water)
* CC[C@](C)(C=O)[C@@](O)(F)O[SiH3], activation energy 277 ± 3 kJ/mol; ΔE -89 ± 3 kJ/mol
* C=C(CC)C(O)(O)F.O=C[SiH3], activation energy 315 ± 3 kJ/mol; ΔE 149 ± 3 kJ/mol

CC[SiH](C)F.N=C(N)C=O
* CC[Si](C)(F)OCC(=N)N, activation energy 105 ± 3 kJ/mol; ΔE -204 ± 3 kJ/mol  (addition)
* C[C@H]([C@H](O)C(=N)N)[Si@@H](C)F, activation energy 210 ± 3 kJ/mol; ΔE -72 ± 3 kJ/mol
* CC[Si@H](F)C[C@H](O)C(=N)N, activation energy 214 ± 3 kJ/mol; ΔE -56 ± 3 kJ/mol
* C.CC[SiH](F)NC(=N)C=O, activation energy 232 ± 3 kJ/mol; ΔE -72 ± 3 kJ/mol
* CC[Si@H](F)C[C@@H](O)C(=N)N, activation energy 303 ± 3 kJ/mol; ΔE -54 ± 3 kJ/mol  (addition)

CCC1SC(=O)SC1=O
* CCC1SC1=O.O=C=S, activation energy 197 ± 3 kJ/mol; ΔE 89 ± 3 kJ/mol
* C=C.O=c1scc(O)s1, activation energy 255 ± 3 kJ/mol; ΔE 174 ± 3 kJ/mol  (loss of ethylene)
* CCc1sc(=O)sc1O, activation energy 301 ± 3 kJ/mol; ΔE 53 ± 3 kJ/mol  ([1,3] hydrogen shift)
* C/C=C\C(=O)SC(=O)S, activation energy 329 ± 3 kJ/mol; ΔE 107 ± 3 kJ/mol

NCC(C(=O)O)C(=O)O
* NCC=C(O)O.O=C=O, activation energy 149 ± 3 kJ/mol; ΔE 53 ± 3 kJ/mol  (loss of carbon dioxide)
* NCC(C(=O)O)=C(O)O, activation energy 284 ± 3 kJ/mol; ΔE 36 ± 3 kJ/mol  ([1,3] hydrogen shift)
* NCCC(=O)O.O=C=O, activation energy 310 ± 3 kJ/mol; ΔE -35 ± 3 kJ/mol  (loss of carbon dioxide)
* NCC(=C=O)C(=O)O.O, activation energy 313 ± 3 kJ/mol; ΔE 122 ± 3 kJ/mol  (loss of water)